Computed barriers for different R in [R]C=CC(=O)OC with formonitrile oxide ([3+2] cycloaddition) (gas phase, electronic energies; relative to separate molecules; lowest routes found; ±0.04 eV)

R = chloro: C#[N+][O-].COC(=O)/C=C/Cl → COC(=O)[C@@H]1C=NO[C@H]1Cl

| R | barrier (eV) | reaction energy (eV) |
|---|---|---|
| dimethylamino | 0.42 | -1.69 |
| difluoromethyl | 0.43 | -1.94 |
| dimethylphosphino | 0.44 | -1.86 |
| chloromethyl | 0.46 | -1.94 |
| oxiranyl | 0.47 | -1.79 |
| 4-chlorophenyl | 0.49 | -1.74 |
| H | 0.50 | -1.83 |
| allyl | 0.51 | -1.91 |
| aminomethyl | 0.51 | -1.98 |
| propynyl | 0.52 | -1.64 |
| chloro | 0.55 | -1.93 |
| hydroxy | 0.55 | -1.93 |
| acetoxy | 0.58 | -2.00 |
| trifluoromethoxy | 0.62 | -2.01 |